Loss of hydrogen cyanide, calculated (electronic energies, gas phase; relative to separate molecules; closed-shell steps only; machine-learned potential, ±2 kJ/mol)

barrier in kJ/mol
CCC(C=N)/C=C\O → C#N.CC/C=C/CO: 217
C=N[C@@]1([C@@H](C)Br)CS1 → C#N.C=C(S)C(C)Br: 289
N#CCCBr → C#N.C=CBr: 457
BC(C=N)(CCC)OC → C#N.[BH3-]/C(CCC)=[O+]\C: 269
C#[N+][O-].NCBr → C#N.C=N.OBr: 228
CSC(N)C=N → C#N.C[SH+][CH-]N: 299